Calculated relative energies of isomers, kcal/mol (electronic energies, gas phase; best shapes found; ±0.7 kcal/mol)

| isomer | energy |
|---|---|
| CCC(N=C=O)/[N+]([O-])=N/C | 0.0 |
| CCC(N=C=O)/[N+]([O-])=N\C | 12.1 |
| CCC(N=C=O)N1ON1C | 46.1 |